Computed reactions and their energies (electronic energies, gas phase; products apart; machine-learned potential, ±0.5 kcal/mol)

CC1=CSNCC1

| product | reaction energy (kcal/mol) |
|---|---|
| C=C(C)C=S.C=N | 29.2 |
| CC(C=S)CC=N | 6.5 |
| C=C/C(C)=C\SN | 12.4 |
| C=C(C=S)CCN | 9.1 |
| C=C(C)[CH-]/[S+]=N\C | 37.5 |